Easiest computed reactions found for O=C=NCBr, by partner (electronic energies, gas phase; reactants and products apart; machine-learned potential, ±0.5 kcal/mol)

- borane → BO/C=N/CBr (barrier 4 kcal/mol, reaction energy -40 kcal/mol)
- phosphaethene → CPC(=O)/N=C\Br (barrier 24 kcal/mol, reaction energy -19 kcal/mol)
- methanethiol → Br.C=NC(=O)SC (barrier 22 kcal/mol, reaction energy 4 kcal/mol)
- isoprene → CC1=CCO/C(=N/CBr)C1 (barrier 33 kcal/mol, reaction energy -10 kcal/mol)
- ethanol → CCOC(=O)NCBr (barrier 27 kcal/mol, reaction energy -30 kcal/mol)
- ozone → C=NC(=O)OOOBr (barrier 33 kcal/mol, reaction energy -8 kcal/mol)